Lowest calculated barriers found (electronic energies, gas phase; reactants and products apart; from a machine-learned potential)

Reactant: C#CCCCl.FC1(Br)ON2OC=C21
Product: F[C@]1(Br)ON2O[C@@H](C=C=CCCl)[C@@H]21
Barrier: 0.75 ± 0.04 eV
Reaction energy: -2.58 ± 0.04 eV

* * *

Reactant: C=CC(=C=N)OCC
Product: C/C=C(\C#N)OCC
Barrier: 1.42 ± 0.03 eV
Reaction energy: -1.34 ± 0.02 eV

Reactant: C=CC(=C=N)OCC
Product: C=C.C=CC(=O)C=N
Barrier: 2.02 ± 0.02 eV
Reaction energy: -0.11 ± 0.03 eV

Reactant: C=CC(=C=N)OCC
Product: CC=C=C=N.CC=O
Barrier: 2.64 ± 0.02 eV
Reaction energy: 0.61 ± 0.03 eV

Reactant: C=CC(=C=N)OCC
Product: C=CC1(OCC)C=N1
Barrier: 2.66 ± 0.02 eV
Reaction energy: 0.47 ± 0.02 eV

Reactant: C=CC(=C=N)OCC
Product: C=C.C=CC(O)=C=N
Barrier: 2.91 ± 0.02 eV
Reaction energy: 0.84 ± 0.02 eV

* * *

Reactant: NC1=CCC(Cl)(Cl)C1
Product: Cl.NC1=CCC(Cl)=C1
Barrier: 2.31 ± 0.03 eV
Reaction energy: 0.59 ± 0.02 eV

Reactant: NC1=CCC(Cl)(Cl)C1
Product: Cl.NC1=CC=C(Cl)C1
Barrier: 2.39 ± 0.03 eV
Reaction energy: 0.62 ± 0.02 eV

Reactant: NC1=CCC(Cl)(Cl)C1
Product: N[C@]1(Cl)C[C@@]2(Cl)C[C@H]21
Barrier: 2.71 ± 0.02 eV
Reaction energy: 1.16 ± 0.02 eV

Reactant: NC1=CCC(Cl)(Cl)C1
Product: NC1=C[C@H](Cl)[C@H](Cl)C1
Barrier: 2.88 ± 0.02 eV
Reaction energy: -0.11 ± 0.02 eV

Reactant: NC1=CCC(Cl)(Cl)C1
Product: NC1=CC[C@H](Cl)[C@@H]1Cl
Barrier: 2.99 ± 0.03 eV
Reaction energy: -0.05 ± 0.02 eV

Reactant: NC1=CCC(Cl)(Cl)C1
Product: N=C1CCC(Cl)(Cl)C1
Barrier: 3.10 ± 0.02 eV
Reaction energy: -0.10 ± 0.02 eV

Reactant: NC1=CCC(Cl)(Cl)C1
Product: CC(Cl)(Cl)CC=C=N
Barrier: 4.53 ± 0.02 eV
Reaction energy: 0.91 ± 0.02 eV

* * *

Reactant: COC1C=CO1
Product: CO/C=C/C=O
Barrier: 0.57 ± 0.01 eV
Reaction energy: -1.21 ± 0.01 eV

Reactant: COC1C=CO1
Product: C#C.COC=O
Barrier: 2.36 ± 0.01 eV
Reaction energy: -0.02 ± 0.01 eV

Reactant: COC1C=CO1
Product: C1=COC1.C=O
Barrier: 2.57 ± 0.01 eV
Reaction energy: 0.76 ± 0.01 eV

Reactant: COC1C=CO1
Product: COC1=[O+][CH-]C1
Barrier: 2.87 ± 0.01 eV
Reaction energy: 1.85 ± 0.01 eV